Substituent effects on [R]C(C)OS(C)(=O)=O ([1,3] hydrogen shift), calculated (gas phase, no zero-point energy; closed-shell steps only; lowest routes found; ±0.7 kcal/mol)

R = 2-furyl: CC(OS(C)(=O)=O)c1ccco1 → C=S(=O)(O)OC(C)c1ccco1

| R | barrier (kcal/mol) | reaction energy (kcal/mol) |
|---|---|---|
| methyl | 68.0 | 48.4 |
| isopropyl | 68.5 | 48.7 |
| 4-chlorophenyl | 68.9 | 48.3 |
| hydroxymethyl | 69.2 | 48.1 |
| cyanomethyl | 69.4 | 48.7 |
| trifluoromethoxy | 69.5 | 48.9 |
| chloromethyl | 69.6 | 49.2 |
| propargyl | 69.9 | 48.6 |
| 2-furyl | 69.9 | 48.0 |
| formyl | 69.9 | 49.0 |
| allyl | 69.9 | 48.8 |
| oxiranyl | 70.3 | 44.7 |
| methylthio | 70.4 | 48.9 |
| 2-hydroxyethyl | 70.5 | 50.6 |
| aminomethyl | 70.7 | 43.7 |
| carbamoyl | 70.7 | 46.3 |
| methoxycarbonyl | 70.9 | 45.0 |
| carboxy | 72.4 | 45.2 |
| tert-butyl | 73.5 | 48.8 |